Computed reactions, easiest found (electronic energies, gas phase; closed-shell steps only; from a machine-learned potential, ±0.02 eV)

CC(C)CC(=O)NO
* CC(C)/C=C(\O)NO, ΔE +1.07 eV, Ea = 3.16 eV
* CC(C)/C=C(\[O-])[NH2+]O, ΔE +1.59 eV, Ea = 3.22 eV